Substituent effects on [R]C(C)(O)OC (loss of methanol), computed (gas phase, electronic energies; products apart; closed-shell steps only; lowest routes found; machine-learned potential)

R = cyclopropyl: COC(C)(O)C1CC1 → C=C(O)C1CC1.CO

barrier, reaction energy (kcal/mol)
- trimethylsilyl  59.6 ± 0.6  16.9 ± 0.6
- acetyl  61.3 ± 0.3  17.6 ± 0.3
- hydroxymethyl  63.5 ± 0.3  23.8 ± 0.3
- dimethylphosphino  65.2 ± 0.6  19.6 ± 0.6
- oxiranyl  65.7 ± 0.3  20.0 ± 0.3
- isopropyl  65.8 ± 0.3  21.5 ± 0.3
- isopropenyl  66.0 ± 0.3  19.4 ± 0.3
- methyl  66.7 ± 0.2  22.0 ± 0.2
- vinyl  66.9 ± 0.3  18.7 ± 0.3
- ethyl  67.5 ± 0.3  22.2 ± 0.3
- hydroxy  67.6 ± 0.2  26.8 ± 0.2
- cyclopropyl  67.7 ± 0.3  21.9 ± 0.3
- propynyl  67.8 ± 0.3  19.2 ± 0.3
- 4-cyanophenyl  68.4 ± 0.9  21.5 ± 0.9
- propargyl  68.7 ± 0.3  23.7 ± 0.3
- 2-hydroxyethyl  69.0 ± 0.3  21.8 ± 0.3
- fluoromethyl  69.2 ± 0.5  23.8 ± 0.5
- aminomethyl  69.8 ± 0.5  24.4 ± 0.5
- carbamoyl  72.1 ± 0.6  21.5 ± 0.6
- difluoromethyl  73.2 ± 0.6  24.7 ± 0.6
- chloro  75.8 ± 0.4  28.1 ± 0.4